Calculated reactions and barriers (gas phase, no zero-point energy; products apart; from a machine-learned potential, ±0.5 kcal/mol)

C=C(F)[C:1](N)([OH:2])[Cl:3] → C=C(F)[C:1](N)=[O:2].[ClH:3] (loss of hydrogen chloride): broken C1-Cl3, O2-H4; formed Cl3-H4; energy change -8.1 kcal/mol, barrier 9.6 kcal/mol

C=C(F)[C:1](O)([NH2:2])[Cl:3] → C=C(F)[C:1](O)=[NH:2].[ClH:3] (loss of hydrogen chloride): broken C1-Cl3, N2-H4; formed Cl3-H4; energy change 3.5 kcal/mol, barrier 22.2 kcal/mol

C=C(F)[C:1](Cl)([NH2:2])[OH:3] → C=C(F)[C:1](Cl)=[O:3].[NH3:2] (loss of ammonia): broken C1-N2, O3-H4; formed N2-H4; energy change 6.1 kcal/mol, barrier 36.9 kcal/mol

C=C(F)[C:1](Cl)([NH2:2])[OH:3] → C=C(F)[C:1](Cl)=[NH:2].[OH2:3] (loss of water): broken C1-O3, N2-H4; formed O3-H4; energy change 11.8 kcal/mol, barrier 64.6 kcal/mol

O[C@]1(Cl)C[N:1]=C2[O:2][C@@H:3]21 → O[C@]1(Cl)C[N:1]2C(=[O:2])[C@@H:3]12 ([1,3] shift of a group): broken O2-C3; formed N1-C3; energy change -30.1 kcal/mol, barrier 1.7 kcal/mol